Computed activation energies (electronic energies, gas phase; relative to separate molecules; machine-learned potential)

# C=CC=C.CC(=N)Cc1ccccc1
→ C=CC(C)NC(=C)Cc1ccccc1: barrier 42.2 ± 1.0 kcal/mol  (addition)
→ C=C=CCC(C)(N)Cc1ccccc1: barrier 49.2 ± 1.0 kcal/mol  (addition)
# C=CC=C.CC(=N)C(F)F
→ C=CCCNC(=C)C(F)F: barrier 41.7 ± 0.7 kcal/mol  (addition)
→ C=C=CCC(C)(N)C(F)F: barrier 43.8 ± 0.7 kcal/mol  (addition)
→ C/C=C\CCC(=N)C(F)F: barrier 52.7 ± 2.1 kcal/mol  (addition)
# C=CC=C.CC=N
→ CC1CC=CCN1: barrier 28.6 ± 0.5 kcal/mol  ([4+2] cycloaddition)
→ C=C=CCNCC: barrier 40.4 ± 0.5 kcal/mol  (addition)
→ C=CNC(C)C=C: barrier 40.9 ± 0.5 kcal/mol  (addition)
→ C/C=C\CC(C)=N: barrier 42.1 ± 2.1 kcal/mol  (addition)
→ C=CCCNC=C: barrier 44.1 ± 0.5 kcal/mol  (addition)
→ C=C=CCC(C)N: barrier 46.7 ± 0.5 kcal/mol  (addition)
→ C/C=C\CCC=N: barrier 50.1 ± 2.1 kcal/mol  (addition)
# C=CC=C.N=CCCF
→ FCCC1CC=CCN1: barrier 24.3 ± 0.6 kcal/mol  ([4+2] cycloaddition)
→ C=C[C@H]1C[C@H](CCF)N1: barrier 42.8 ± 2.1 kcal/mol  ([2+2] cycloaddition)
→ C/C=C\CC(F)CC=N: barrier 56.3 ± 2.1 kcal/mol  (addition)
→ C=CC(C)C(=N)CCF: barrier 57.7 ± 2.1 kcal/mol  (addition)
# C=CC=C.N=CCc1ccco1
→ C=C[C@H]1C[C@H]2C=C[C@]1(CC=N)O2: barrier 23.4 ± 0.9 kcal/mol  ([4+2] cycloaddition)
# C=CC=C.N=CCc1ccc(C(F)(F)F)cc1
→ C=C[C@H]1C[C@H]2C=C(CC=N)[C@@H]1C=C2C(F)(F)F: barrier 35.4 ± 1.2 kcal/mol  ([4+2] cycloaddition)
# C=CC=C.CC(=N)CO
→ C/C=C\CCC(=N)CO: barrier 49.8 ± 2.1 kcal/mol  (addition)
→ C=CC(C)OCC(C)=N: barrier 54.1 ± 0.6 kcal/mol  (addition)
# C=CC=C.CC(=N)CCl
→ CC1(CCl)CC=CCN1: barrier 28.0 ± 0.7 kcal/mol  ([4+2] cycloaddition)
→ C=CC(C)N/C(C)=C/Cl: barrier 39.4 ± 0.7 kcal/mol  (addition)
→ C/C=C\CC(Cl)C(C)=N: barrier 46.2 ± 2.1 kcal/mol  (addition)
→ C=C=CCC(C)(N)CCl: barrier 47.3 ± 0.6 kcal/mol  (addition)
# C=C(C)C(C)=N.C=CC=C
→ CC(=N)C1(C)CC=CCC1: barrier 22.0 ± 0.7 kcal/mol  ([4+2] cycloaddition)
# C=CC(C)=N.C=CC=C
→ CC(=N)C1CC=CCC1: barrier 19.0 ± 0.6 kcal/mol  ([4+2] cycloaddition)
→ C=CC1(C)CC=CCN1: barrier 22.4 ± 0.6 kcal/mol  ([4+2] cycloaddition)
→ C=CC(=C)NC(C)C=C: barrier 42.4 ± 0.6 kcal/mol  (addition)
# C=CC=C.N=CCCl
→ ClCC1CC=CCN1: barrier 23.1 ± 0.6 kcal/mol  ([4+2] cycloaddition)
→ C=CC(C)N/C=C/Cl: barrier 38.7 ± 0.6 kcal/mol  (addition)
→ C=C=CCC(N)CCl: barrier 40.5 ± 0.6 kcal/mol  (addition)
→ C/C=C\CC(=N)CCl: barrier 42.4 ± 0.6 kcal/mol  (addition)
→ C=C=CCNCCCl: barrier 48.6 ± 0.6 kcal/mol  (addition)
→ C/C=C/CC(=N)CCl: barrier 72.2 ± 0.6 kcal/mol  (addition)
# C=CC=C.N=CCC1CO1
→ C1=CC[C@H](C[C@@H]2CO2)NC1: barrier 25.3 ± 0.8 kcal/mol  ([4+2] cycloaddition)
→ C=C[C@H](C)N/C=C\[C@@H]1CO1: barrier 37.2 ± 0.7 kcal/mol  (addition)
→ C=C=CC[C@H](N)C[C@@H]1CO1: barrier 41.3 ± 0.7 kcal/mol  (addition)
→ C/C=C\CC(=N)CC1CO1: barrier 45.2 ± 2.1 kcal/mol  (addition)
→ C=C=CCNCCC1CO1: barrier 48.6 ± 0.7 kcal/mol  (addition)
→ C/C=C\C[C@H]1O[C@H]1CC=N: barrier 56.2 ± 0.7 kcal/mol  (addition)